Calculated reaction energies (gas phase, electronic energies; reactants and products apart; closed-shell steps only)

reaction, reaction energy (kJ/mol)
FN=C=C1CCCCPS1>>F.N#CC12CCCCP1S2  -294 ± 3
O=C(Br)N1CCOC1>>O=C=NCCOCBr  26 ± 2
O=C(Br)N1CCOC1>>C1=NCCO1.O=CBr  93 ± 2
O=C(Br)N1CCOC1>>O=C=NCOCCBr  33 ± 2
O=C(Br)N1CCOC1>>C=COC/N=C(\O)Br  114 ± 2
O=C(Br)N1CCOC1>>BrC1=NCCO1.C=O  148 ± 2
O=C(Br)N1CCOC1>>C=CN(CO)C(=O)Br  23 ± 2
O=C(Br)N1CCOC1>>O=C1OCCN1CBr  -59 ± 2
C#C/C(P)=C(\S)OCC>>C=C=C(P)C(=S)OCC  -67 ± 3
C/C=C1/CC1Cl.F/C=C/C1CC1>>C[C@H](C1=C[C@@H]1Cl)[C@H](F)CC1CC1  -81 ± 4
CS[C@](S)(Br)[C@H](C)N>>Br.CSC(=S)C(C)N  23 ± 3
CS[C@](S)(Br)[C@H](C)N>>CC(N)C(=S)Br.CS  69 ± 2
CS[C@](S)(Br)[C@H](C)N>>CS[C@](C)(S)[C@H](N)Br  -22 ± 2
CS[C@](S)(Br)[C@H](C)N>>C[C@H](N)[C@](C)(Br)SS  -38 ± 2
CS[C@](S)(Br)[C@H](C)N>>CS[C@@](C)(Br)[C@H](N)S  -7 ± 2
COC(C(C)=O)C(=O)O>>CO/C=C(\C)O.O=C=O  21 ± 2
COC(C(C)=O)C(=O)O>>C/C(O)=C\C(=O)O.C=O  51 ± 2
COC(C(C)=O)C(=O)O>>CO/C(C(=O)O)=C(\C)O  -4 ± 2
COC(C(C)=O)C(=O)O>>C=C1OC(O)(O)C1OC  136 ± 2
COC(C(C)=O)C(=O)O>>COC(C(C)=O)=C(O)O  35 ± 2
COC(C(C)=O)C(=O)O>>C=C(O)C(OC)C(=O)O  46 ± 2
COC(C(C)=O)C(=O)O>>COCC(C)=O.O=C=O  -26 ± 2
CC(C)(C)/C=[O+]/[B-](F)(F)F>>CC(C)(C)C(F)OB(F)F  21 ± 3
CC(C)(C)/C=[O+]/[B-](F)(F)F>>CC1(C)CC1OB(F)F.F  139 ± 3
CC(C)(C)/C=[O+]/[B-](F)(F)F>>C=C(C)C.C=[O+][B-](F)(F)F  147 ± 3
CC(C)(C)/C=[O+]/[B-](F)(F)F>>CC1(C)CC1[OH+][B-](F)(F)F  75 ± 3
C=N/C(=C/S)N(CCCl)NC>>C=N/C(=C/[S-])N(CCCl)[NH2+]C  38 ± 3
C=N/C(=C/S)N(CCCl)NC>>C=N.C=N/C(CS)=N\CCCl  -43 ± 3
C=N/C(=C/S)N(CCCl)NC>>C=NC1(N(CCCl)NC)CS1  -9 ± 3
C=N/C(=C/S)N(CCCl)NC>>C=NC(C=S)N(CCCl)NC  22 ± 3
C=C1[BH2-][S+](C)C(CC)S1>>C/C=C\[S+](C)[BH2-]C(C)=S  63 ± 3
C=C1[BH2-][S+](C)C(CC)S1>>C/C=C/[S+](C)[BH2-]C(C)=S  61 ± 3
C=C1[BH2-][S+](C)C(CC)S1>>C=CBSC.CCC=S  45 ± 3
C=C1[BH2-][S+](C)C(CC)S1>>CCC1=[S+]C(CC)S[BH2-]1  -6 ± 3
C=C1[BH2-][S+](C)C(CC)S1>>C.C=C1BSC(CC)S1  -69 ± 3
C=C1[BH2-][S+](C)C(CC)S1>>CC1C2SC1(C)[BH2-][S+]2C  15 ± 3
N#CC1=CNCCO1>>C=C.N#CC(=O)C=N  124 ± 2
N#CC1=CNCCO1>>N#C[C-]1C=NCC[OH+]1  251 ± 2
N#CC1=CNCCO1>>C=CNCC(=O)C#N  28 ± 2
N#CC1=CNCCO1>>N#CC1=C[NH2+]C[CH-]O1  301 ± 2
N#CC1=CNCCO1>>N=C=C1C=NCCO1  112 ± 2
N#CC1=CNCCO1>>C=N/C=C(/C#N)OC  91 ± 2
CONCC(Cl)CN>>CON/C=C\CN.Cl  78 ± 2
CONCC(Cl)CN>>CON/C=C/CN.Cl  82 ± 2
CONCC(Cl)CN>>CO.N=CC(Cl)CN  -76 ± 2
CONCC(Cl)CN>>CONC[C-](Cl)C[NH3+]  253 ± 2
CONCC(Cl)CN>>C=O.NCC(Cl)CN  -88 ± 2
CONCC(Cl)CN>>COCNC(Cl)CN  -131 ± 2
NC1=NC(N)=C(N)N([SiH3])S1>>NC(=S)/N=C(N)\C(N)=N/[SiH3]  -83 ± 3
NC1=NC(N)=C(N)N([SiH3])S1>>NC1=NSC(N)([SiH3])N=C1N  31 ± 3
NC1=NC(N)=C(N)N([SiH3])S1>>N=C1NC(N)=C(N)N([SiH3])S1  19 ± 3
NC1=NC(N)=C(N)N([SiH3])S1>>NC1=N[C@H](N)SN2[SiH2][C@@]12N  85 ± 3
NC1=NC(N)=C(N)N([SiH3])S1>>N=C=N/C(N)=C(/N)N([SiH3])S  90 ± 3